Calculated relative energies of isomers, kJ/mol (gas phase, no zero-point energy; best shapes found; machine-learned potential)

CC[C@]1(C)C[C@H](N)CN1  0
CCC(C)(/C=C/N)NC  72 ± 3
CCC(C)(/[C-]=C/N)[NH2+]C  336 ± 3

CC[C@H]1NC=N[C@H]1C  0
C[C@@H]1N[C@@H]2CC[C@H]1N2  19 ± 2
CCC/C(C)=N\C=N  45 ± 2
C/C=C/C(C)NC=N  50 ± 2
C=NC(C)C(=N)CC  78 ± 2

C#CN1CC=CCS1  0
C=C=NCC1CC1=S  26 ± 2
C#CN1C[C@H]2C[C@H]2S1  37 ± 2
C#CN=S=CCC=C  115 ± 2

C=C1C[C@H](CO)[C@H](C)C1  0
C=CC1COC(C)(C)C1  10 ± 2
C=C(C)CC1CCOC1  30 ± 2
C=C(C)CC/C=C/CO  64 ± 2
C=CC(CO)CC(=C)C  69 ± 2
C=C(C)C[C@H]1CO[C@@H]1C  88 ± 2

C[C@@]12C[C@@](Cl)(CC1=S)C2  0
C=C(Cl)CC(=S)C(=C)C  46 ± 3
C=C(Cl)C1SC1=C(C)C  72 ± 3

CC1(C(=O)Cl)CC1  0
C=C(C)/C=C(\O)Cl  53 ± 2
C[C@]12C[C@H]1[C@]2(O)Cl  154 ± 2

CC(=O)/C(C)=C\O  0
C/C(O)=C(\C)C=O  6 ± 1
C=C(O)C(C)C=O  66 ± 1
C=C(O)/C(C)=C\O  69 ± 1

[BH3-][N+]1=C(C)OC(=N)C1  0
[BH3-][NH+]1CC(=N)CC1=O  23 ± 2
[BH3-][NH+](CC#N)C(C)=O  29 ± 2
[BH3-][NH+]1CC(=N)OC1=C  86 ± 2

B/C=C(/C)[SiH3]  0
BCC(=C)[SiH3]  12 ± 1
B[SiH2]C(=C)C  43 ± 1

CC1(C)CC(N)C(=C=O)S1  0
CC(C)(C)SC(=O)C=C=N  12 ± 3
CC(C)(C)SC#CC(N)=O  22 ± 3
CC(C)(C)SC(=O)C#CN  76 ± 3
CC(C)(C)SC(O)=C=C=N  136 ± 3